Addition, calculated reaction energy and barrier (gas phase, electronic energies; relative to separate molecules; closed-shell steps only; ±0.8 kcal/mol)

reaction energy, barrier in kcal/mol
- C=C(Cl)[C-]1C2O[S+]12.O=CC(P)C=O → C[C@](Cl)(C(=O)[C@H](P)C=O)[C-]1C2O[S+]12: -25.6, 57.4
- C/C=C/SCS.C=C1CN(O)C1 → C=CC(CC1CN(O)C1)SCS: -24.7, 38.6
- CO/N=C(\C)Cl.ClC1CNOC1 → CON[C@](C)(Cl)N1C[C@@H](Cl)CO1: -11.4, 45.7
- C=C(P)C=O.C=NN1C=C1 → O=C=C(P)CCNN1C=C1: -17.9, 40.9
- CNCC(=O)O.NOC(O)S → CNCC(O)(O)OC(S)ON: -0.6, 40.1
- C=CSCCS.PCCCl → SCCSCCPCCCl: -23.9, 46.8